Lowest calculated barriers found (electronic energies, gas phase; relative to the pair in contact; ±5 kJ/mol)

reaction, barrier, reaction energy (kJ/mol)
FC(F)(F)c1ccc(C2CO2)cc1.[CH2-]C#N>>N#CCC(C[O-])c1ccc(C(F)(F)F)cc1  47  -152
FC(F)(F)c1ccc(C2CO2)cc1.[CH2-]C#N>>N#CCCC([O-])c1ccc(C(F)(F)F)cc1  48  -179